Calculated reactions, lowest barriers found (electronic energies, gas phase; products in contact)

From O=C(C[O-])Cc1ccc(F)cc1
- [O-]/C(=C/c1ccc(F)cc1)CO: barrier 13 ± 1 kcal/mol, ΔE = -16 ± 1 kcal/mol  ([1,4] hydrogen shift)
- O=C1COC2C=C(F)[CH-]C=C2C1: barrier 20 ± 1 kcal/mol, ΔE = 16 ± 1 kcal/mol  (ring closure (ring of 6))
- [O-]/C(=C/O)Cc1ccc(F)cc1: barrier 47 ± 1 kcal/mol, ΔE = 4 ± 1 kcal/mol  ([1,2] hydrogen shift)
- O=[C-]COCc1ccc(F)cc1: barrier 68 ± 1 kcal/mol, ΔE = 41 ± 1 kcal/mol  ([1,3] shift of a group)
- Fc1cc[c-]cc1.O=C1COC1: barrier 73 ± 1 kcal/mol, ΔE = 65 ± 1 kcal/mol

---

From CC#CC([O-])C(=O)Cc1ccc(N)cc1
- CC#CC(O)/C([O-])=C/c1ccc(N)cc1: barrier 16 ± 1 kcal/mol, ΔE = -17 ± 1 kcal/mol  ([1,4] hydrogen shift)

---

From CC(=O)CC([O-])C(C)=O
- C=C([O-])CC(O)C(C)=O: barrier 7 ± 1 kcal/mol, ΔE = -8 ± 1 kcal/mol  ([1,5] hydrogen shift)
- C=C([O-])C(O)CC(C)=O: barrier 18 ± 1 kcal/mol, ΔE = -5 ± 1 kcal/mol  ([1,4] hydrogen shift)
- CC(=O)C(O)/C=C(\C)[O-]: barrier 31 ± 1 kcal/mol, ΔE = 0 ± 1 kcal/mol  ([1,3] hydrogen shift)

---

From O=C(CCl)C([O-])CCl
- [O-]/C(=C\Cl)C(O)CCl: barrier 15 ± 1 kcal/mol, ΔE = -10 ± 1 kcal/mol  ([1,4] hydrogen shift)
- O=C1COC1CCl.[Cl-]: barrier 18 ± 1 kcal/mol, ΔE = -9 ± 1 kcal/mol  (loss of chloride)
- C=COC(=O)CCl.[Cl-]: barrier 19 ± 1 kcal/mol, ΔE = -27 ± 1 kcal/mol  (loss of chloride)
- O=CC([O-])(CCl)CCl: barrier 21 ± 1 kcal/mol, ΔE = -2 ± 1 kcal/mol  ([1,2] shift of a group)
- C=C=O.O=CCCl.[Cl-]: barrier 33 ± 1 kcal/mol, ΔE = -13 ± 1 kcal/mol
- O=C(CCl)C(O)[CH-]Cl: barrier 36 ± 1 kcal/mol, ΔE = 22 ± 1 kcal/mol  ([1,3] hydrogen shift)
- C=C(O)C(=O)CCl.[Cl-]: barrier 44 ± 1 kcal/mol, ΔE = -37 ± 1 kcal/mol  (loss of chloride)

---

From NCCC(=O)C([O-])C(F)F
- NC/C=C(\[O-])C(O)C(F)F: barrier 24 ± 1 kcal/mol, ΔE = -6 ± 1 kcal/mol  ([1,4] hydrogen shift)
- NCCC([O-])(C=O)C(F)F: barrier 31 ± 1 kcal/mol, ΔE = 5 ± 1 kcal/mol  ([1,2] shift of a group)
- NCCC(=O)C(O)[C-](F)F: barrier 40 ± 1 kcal/mol, ΔE = 27 ± 1 kcal/mol  ([1,3] hydrogen shift)
- C=C([O-])C(OCN)C(F)F: barrier 61 ± 1 kcal/mol, ΔE = 8 ± 1 kcal/mol  ([1,4] shift of a group)

---

From C#CCC(=O)C([O-])C#CC
- C#C/C=C(\[O-])C(O)C#CC: barrier 9 ± 1 kcal/mol, ΔE = -12 ± 1 kcal/mol  ([1,4] hydrogen shift)
- C#CC/C([O-])=C(\O)C#CC: barrier 41 ± 1 kcal/mol, ΔE = -6 ± 1 kcal/mol  ([1,2] hydrogen shift)
- C#CCC(=O)C1[C-]=C(C)O1: barrier 42 ± 1 kcal/mol, ΔE = 21 ± 1 kcal/mol  (ring closure (ring of 4))

---

From CC(=O)C([O-])C(C)(C)C
- C=C([O-])C(O)C(C)(C)C: barrier 16 ± 1 kcal/mol, ΔE = -9 ± 1 kcal/mol  ([1,4] hydrogen shift)
- C/C([O-])=C(\O)C(C)(C)C: barrier 45 ± 1 kcal/mol, ΔE = 7 ± 1 kcal/mol  ([1,2] hydrogen shift)
- C=C(O)C([O-])C(C)(C)C: barrier 67 ± 1 kcal/mol, ΔE = 19 ± 1 kcal/mol  ([1,3] hydrogen shift)
- COC(C(C)=O)[C-](C)C: barrier 81 ± 1 kcal/mol, ΔE = 44 ± 1 kcal/mol  ([1,3] shift of a group)
- COC(C)([O-])C=C(C)C: barrier 83 ± 1 kcal/mol, ΔE = 19 ± 1 kcal/mol

---

From COCC(=O)C([O-])COC
- CO/C=C(\[O-])C(O)COC: barrier 17 ± 1 kcal/mol, ΔE = -9 ± 1 kcal/mol  ([1,4] hydrogen shift)
- CO[CH-]C(O)C(=O)COC: barrier 41 ± 1 kcal/mol, ΔE = 27 ± 1 kcal/mol  ([1,3] hydrogen shift)
- CO.COCC1OC=C1[O-]: barrier 41 ± 1 kcal/mol, ΔE = 17 ± 1 kcal/mol  (loss of methanol)
- COC/C([O-])=C(\O)COC: barrier 43 ± 1 kcal/mol, ΔE = -1 ± 1 kcal/mol  ([1,2] hydrogen shift)
- COCC(OC)C(=O)C[O-]: barrier 68 ± 1 kcal/mol, ΔE = 4 ± 1 kcal/mol  ([1,5] shift of a group)

---

From O=C(C[O-])CS
- [O-]/C(=C\S)CO: barrier 11 ± 1 kcal/mol, ΔE = -14 ± 1 kcal/mol  ([1,4] hydrogen shift)
- O=C1COC1.[SH-]: barrier 29 ± 1 kcal/mol, ΔE = 9 ± 1 kcal/mol
- C=C=O.C=O.[SH-]: barrier 38 ± 1 kcal/mol, ΔE = 10 ± 1 kcal/mol
- [O-]/C(=C/O)CS: barrier 45 ± 1 kcal/mol, ΔE = 6 ± 1 kcal/mol  ([1,2] hydrogen shift)

---

From O=C(CCO)C([O-])O
- C=C([O-])C(O)O.C=O: barrier 20 ± 1 kcal/mol, ΔE = 17 ± 1 kcal/mol  (loss of formaldehyde)
- [O-]/C(=C\CO)C(O)O: barrier 26 ± 1 kcal/mol, ΔE = 0 ± 1 kcal/mol  ([1,4] hydrogen shift)
- O.O=C=C([O-])CCO: barrier 40 ± 1 kcal/mol, ΔE = 27 ± 1 kcal/mol  (loss of water)
- [O-]C(CCO)=C(O)O: barrier 55 ± 1 kcal/mol, ΔE = 12 ± 1 kcal/mol  ([1,2] hydrogen shift)

---

From O=C(C[O-])CC1CO1
- O=C1COC(C[O-])C1: barrier 9 ± 1 kcal/mol, ΔE = -16 ± 1 kcal/mol
- O=C1COCC([O-])C1: barrier 12 ± 1 kcal/mol, ΔE = -21 ± 1 kcal/mol  ([1,6] shift of a group)
- O=C(/C=C/C[O-])CO: barrier 16 ± 1 kcal/mol, ΔE = -15 ± 1 kcal/mol
- O=C(CO)C[C-]1CO1: barrier 19 ± 1 kcal/mol, ΔE = 19 ± 1 kcal/mol  ([1,5] hydrogen shift)
- C=C([O-])CC(=O)CO: barrier 46 ± 2 kcal/mol, ΔE = -45 ± 1 kcal/mol
- [O-][C@@]12COCO[C@@H]1C2: barrier 59 ± 1 kcal/mol, ΔE = 5 ± 1 kcal/mol

---

From CC(=O)C([O-])C(C)C
- C=C([O-])C(O)C(C)C: barrier 16 ± 1 kcal/mol, ΔE = -9 ± 1 kcal/mol  ([1,4] hydrogen shift)
- CC(=O)O[CH-]C(C)C: barrier 38 ± 1 kcal/mol, ΔE = 27 ± 1 kcal/mol  ([1,2] shift of a group)
- CC(=O)C(O)[C-](C)C: barrier 41 ± 1 kcal/mol, ΔE = 29 ± 1 kcal/mol  ([1,3] hydrogen shift)
- C/C([O-])=C(\O)C(C)C: barrier 44 ± 1 kcal/mol, ΔE = 6 ± 1 kcal/mol  ([1,2] hydrogen shift)